Calculated reactions, lowest barriers found (electronic energies, gas phase; reactants and products apart; closed-shell steps only; from a machine-learned potential)

reactant: S=NCC#CS
product: S=C=CCN=S
barrier: 193 ± 9 kJ/mol
reaction energy: -60 ± 9 kJ/mol

reactant: S=NCC#CS
product: SC#C/C=N/S
barrier: 198 ± 9 kJ/mol
reaction energy: -83 ± 9 kJ/mol

reactant: S=NCC#CS
product: SC#C/C=N\S
barrier: 225 ± 9 kJ/mol
reaction energy: -93 ± 9 kJ/mol

---

reactant: C=C[C@@H](C)[C@@]1(C)OC1=O
product: C=CC(C)C(C)=O.[C-]#[O+]
barrier: 119 ± 2 kJ/mol
reaction energy: -54 ± 2 kJ/mol

reactant: C=C[C@@H](C)[C@@]1(C)OC1=O
product: C=C/C(C)=C(\C)C(=O)O
barrier: 154 ± 2 kJ/mol
reaction energy: -109 ± 2 kJ/mol

reactant: C=C[C@@H](C)[C@@]1(C)OC1=O
product: C=C/C(C)=C(/C)C(=O)O
barrier: 156 ± 2 kJ/mol
reaction energy: -108 ± 2 kJ/mol

reactant: C=C[C@@H](C)[C@@]1(C)OC1=O
product: C=CC(C)C(=C)C(=O)O
barrier: 176 ± 2 kJ/mol
reaction energy: -93 ± 2 kJ/mol

reactant: C=C[C@@H](C)[C@@]1(C)OC1=O
product: C/C=C\C.C=C1OC1=O
barrier: 284 ± 2 kJ/mol
reaction energy: +159 ± 2 kJ/mol

---

reactant: CC1=C(CC(=N)O)C1
product: CC1=C(CC(N)=O)C1
barrier: 146 ± 2 kJ/mol
reaction energy: -48 ± 2 kJ/mol

reactant: CC1=C(CC(=N)O)C1
product: CC1=C(CC#N)C1.O
barrier: 284 ± 2 kJ/mol
reaction energy: +47 ± 2 kJ/mol

reactant: CC1=C(CC(=N)O)C1
product: CC1=C(/C=C(\N)O)C1
barrier: 293 ± 2 kJ/mol
reaction energy: +20 ± 2 kJ/mol

reactant: CC1=C(CC(=N)O)C1
product: C=C1C=C1C.N=CO
barrier: 342 ± 2 kJ/mol
reaction energy: +133 ± 2 kJ/mol

reactant: CC1=C(CC(=N)O)C1
product: CC1=C(C)C1.N=C=O
barrier: 349 ± 2 kJ/mol
reaction energy: +18 ± 2 kJ/mol

---

reactant: C=CC(=C=CPO)NNC
product: CNNC1=CC/C1=C/PO
barrier: 141 ± 3 kJ/mol
reaction energy: -32 ± 3 kJ/mol

reactant: C=CC(=C=CPO)NNC
product: C=C/C(=C/C=P/O)NNC
barrier: 157 ± 3 kJ/mol
reaction energy: -81 ± 3 kJ/mol

reactant: C=CC(=C=CPO)NNC
product: C=C/C(=C\C=P\O)NNC
barrier: 159 ± 3 kJ/mol
reaction energy: -89 ± 3 kJ/mol

reactant: C=CC(=C=CPO)NNC
product: C=CC(=N)/C=C\PO.C=N
barrier: 165 ± 3 kJ/mol
reaction energy: -93 ± 3 kJ/mol

reactant: C=CC(=C=CPO)NNC
product: C=CC(=N)/C=C/PO.C=N
barrier: 166 ± 3 kJ/mol
reaction energy: -75 ± 3 kJ/mol

reactant: C=CC(=C=CPO)NNC
product: C/C=C(/NNC)C1=P(O)=C1
barrier: 169 ± 3 kJ/mol
reaction energy: -47 ± 3 kJ/mol

reactant: C=CC(=C=CPO)NNC
product: C=CC(=N)C#CPO.CN
barrier: 206 ± 3 kJ/mol
reaction energy: -31 ± 3 kJ/mol

---

reactant: C[C@@H]1O[C@H]2O[C@]21Cl
product: C[C@@H]1O[C@H](Cl)C1=O
barrier: 74 ± 2 kJ/mol
reaction energy: -118 ± 2 kJ/mol

reactant: C[C@@H]1O[C@H]2O[C@]21Cl
product: C[C@@H]1O[C@@]1(Cl)C=O
barrier: 181 ± 2 kJ/mol
reaction energy: -89 ± 2 kJ/mol

reactant: C[C@@H]1O[C@H]2O[C@]21Cl
product: C/C=C(\Cl)OC=O
barrier: 183 ± 2 kJ/mol
reaction energy: -168 ± 2 kJ/mol

---

reactant: C/C(CN)=N\CCO
product: CC1(NCCO)CN1
barrier: 202 ± 2 kJ/mol
reaction energy: +64 ± 2 kJ/mol

reactant: C/C(CN)=N\CCO
product: CC1(CN)NCCO1
barrier: 213 ± 2 kJ/mol
reaction energy: -27 ± 2 kJ/mol

reactant: C/C(CN)=N\CCO
product: C=NC(C)CN.C=O
barrier: 236 ± 2 kJ/mol
reaction energy: +105 ± 2 kJ/mol

reactant: C/C(CN)=N\CCO
product: C/C(=C\N)NCCO
barrier: 272 ± 2 kJ/mol
reaction energy: +22 ± 2 kJ/mol

reactant: C/C(CN)=N\CCO
product: C=C/N=C(\C)CN.O
barrier: 293 ± 2 kJ/mol
reaction energy: +45 ± 2 kJ/mol

reactant: C/C(CN)=N\CCO
product: C.NCC1=NCCO1
barrier: 354 ± 2 kJ/mol
reaction energy: -3 ± 2 kJ/mol

---

reactant: CCCC1=COB(C)C1
product: CCCC1[C]OB(C)C1
barrier: 283 ± 3 kJ/mol
reaction energy: +225 ± 3 kJ/mol

reactant: CCCC1=COB(C)C1
product: CB1C[C@@H]2CCC[C@H]2O1
barrier: 466 ± 3 kJ/mol
reaction energy: -18 ± 3 kJ/mol

reactant: CCCC1=COB(C)C1
product: CCC=C=COB(C)C
barrier: 498 ± 3 kJ/mol
reaction energy: +139 ± 3 kJ/mol

---

reactant: C1O[C@@H]2O[C@@H]2S1.ClC1NCN1
product: O[C@@H]1SCO[C@@H]1N1CN[C@H]1Cl
barrier: 109 ± 3 kJ/mol
reaction energy: -135 ± 3 kJ/mol

---

reactant: C#CC(O)(O)O.C/C(=C\Br)ON
product: C=C(ON)C(Br)/C=C/C(O)(O)O
barrier: 138 ± 4 kJ/mol
reaction energy: -179 ± 4 kJ/mol

reactant: C#CC(O)(O)O.C/C(=C\Br)ON
product: C#CC(O)(O)O[C@@H](Br)[C@H](C)ON
barrier: 270 ± 4 kJ/mol
reaction energy: -63 ± 4 kJ/mol

---

reactant: CC1=C(C)CC(C)(Cl)C1
product: CC1=CC(C)=C(C)C1.Cl
barrier: 203 ± 3 kJ/mol
reaction energy: +67 ± 3 kJ/mol

reactant: CC1=C(C)CC(C)(Cl)C1
product: C=C1CC(C)=C(C)C1.Cl
barrier: 206 ± 3 kJ/mol
reaction energy: +90 ± 3 kJ/mol

reactant: CC1=C(C)CC(C)(Cl)C1
product: CC1=C(C)CC(CCl)C1
barrier: 285 ± 3 kJ/mol
reaction energy: +13 ± 3 kJ/mol

reactant: CC1=C(C)CC(C)(Cl)C1
product: C[C@@H]1[C@H]2[C@]1(C)C[C@@]2(C)Cl
barrier: 344 ± 9 kJ/mol
reaction energy: +130 ± 3 kJ/mol

---

reactant: CN(O)C1(C)CO1
product: C=NC1(C)CO1.O
barrier: 255 ± 2 kJ/mol
reaction energy: -96 ± 2 kJ/mol

---

reactant: CCC1=C=C(S)OC(O)C1=N
product: CCC1=CC(=S)OC(O)C1=N
barrier: 58 ± 3 kJ/mol
reaction energy: -226 ± 3 kJ/mol

reactant: CCC1=C=C(S)OC(O)C1=N
product: CCC(=C=C=S)C(=N)C(O)O
barrier: 159 ± 3 kJ/mol
reaction energy: -84 ± 3 kJ/mol

reactant: CCC1=C=C(S)OC(O)C1=N
product: CC/C(=C/C(=O)S)C(=N)C=O
barrier: 174 ± 3 kJ/mol
reaction energy: -202 ± 3 kJ/mol